Lowest calculated barriers found (gas phase, no zero-point energy; relative to separate molecules; products apart, ions in contact; ±3 kJ/mol)

{
  "reactant": "C#C[S+](C)OCO",
  "reactions_kj_mol": [
    {
      "product": "C#C[S+](C)O.C=O",
      "barrier": 106,
      "reaction_energy": 6,
      "type": "loss of formaldehyde"
    },
    {
      "product": "C#CSC.OC=[OH+]",
      "barrier": 240,
      "reaction_energy": -95
    }
  ]
}

{
  "reactant": "C=C[C@@](O)(CC)[C@@H](S)NC",
  "reactions_kj_mol": [
    {
      "product": "C=CC(O)(/C=N/C)CC.S",
      "barrier": 153,
      "reaction_energy": 55,
      "type": "loss of hydrogen sulfide"
    },
    {
      "product": "C/C=C(/O)C(S)NC.C=C",
      "barrier": 273,
      "reaction_energy": 105,
      "type": "loss of ethylene"
    },
    {
      "product": "C=C=C(CC)C(S)NC.O",
      "barrier": 351,
      "reaction_energy": 111,
      "type": "loss of water"
    },
    {
      "product": "C=CC(=O)CC.CNCS",
      "barrier": 377,
      "reaction_energy": 49
    },
    {
      "product": "CC[C@]1(O)CCN(C)[C@@H]1S",
      "barrier": 424,
      "reaction_energy": -48
    }
  ]
}

{
  "reactant": "C=C=CCS.CC(Cl)=C(N)N",
  "reactions_kj_mol": [
    {
      "product": "CC(Cl)(C/C=C/CS)C(=N)N",
      "barrier": 125,
      "reaction_energy": -188,
      "type": "addition"
    },
    {
      "product": "C=C[C@@H](CS)[C@](C)(Cl)C(=N)N",
      "barrier": 136,
      "reaction_energy": -178,
      "type": "addition"
    },
    {
      "product": "C=C(/C=C\\S)C(N)(N)C(C)Cl",
      "barrier": 148,
      "reaction_energy": -130,
      "type": "addition"
    },
    {
      "product": "C=C(Cl)C(N)(N)C/C=C\\CS",
      "barrier": 152,
      "reaction_energy": -121,
      "type": "addition"
    },
    {
      "product": "C=C(Cl)C(N)(N)C(=C)CCS",
      "barrier": 168,
      "reaction_energy": -105,
      "type": "addition"
    },
    {
      "product": "CC(Cl)C(N)(N)CC#CCS",
      "barrier": 180,
      "reaction_energy": -79,
      "type": "addition"
    }
  ]
}